[1,3] hydrogen shift, calculated reaction energy (gas phase, no zero-point energy; closed-shell steps only)

reaction energy in kcal/mol
C=C=C1CC(C)N1C → C=CC1=CC(C)N1C: -9.4 ± 0.6
NC1=CCCC1C(F)F → N=C1CCCC1C(F)F: -1.7 ± 0.6
Oc1ccoc1 → O=C1C=COC1: -5.3 ± 0.2
CC(=O)O/C=[O+]/[O-] → CC(=O)O[C]OO: 0.8 ± 0.3
C/C=C(/N)C(C)C(=O)CF → CCC(=N)C(C)C(=O)CF: -1.4 ± 0.7
O=C(O)CC1=CCCC1B(O)O → OB(O)C1CCC=C1C=C(O)O: 20.3 ± 0.8